Easiest reactions found, calculated (electronic energies, gas phase; reactants and products apart; closed-shell steps only; from a machine-learned potential)

CCC(=S)CCl.OC1=C(Br)CO1
→ CC/C(=C\Cl)S[C@@]1(O)OC[C@@H]1Br: energy change -29.3 ± 0.8 kcal/mol   barrier 22.8 ± 0.8 kcal/mol
→ C/C=C(\CCl)S[C@@]1(O)OC[C@@H]1Br: energy change -30.1 ± 0.8 kcal/mol   barrier 23.1 ± 0.8 kcal/mol
→ CC[C@@H](CCl)S[C@]1(O)OC=C1Br: energy change -19.0 ± 0.8 kcal/mol   barrier 24.9 ± 0.8 kcal/mol

---

CC[C@@H]1N[C@]12CNCO2
→ CC[CH-]/[NH+]=C1\CNCO1: energy change 31.0 ± 0.6 kcal/mol   barrier 45.5 ± 0.6 kcal/mol
→ C=NC[C@@]1(O)N[C@H]1CC: energy change 5.3 ± 0.6 kcal/mol   barrier 60.4 ± 0.7 kcal/mol
→ CCC(N)C1=CNCO1: energy change -8.9 ± 0.6 kcal/mol   barrier 63.0 ± 0.6 kcal/mol
→ CCC1N=C1CNCO: energy change 14.8 ± 0.6 kcal/mol   barrier 63.3 ± 0.6 kcal/mol
→ CCC1OCNCC1=N: energy change -15.0 ± 0.6 kcal/mol   barrier 65.5 ± 0.6 kcal/mol
→ CCC1N=C1OCNC: energy change 20.8 ± 0.6 kcal/mol   barrier 98.1 ± 0.6 kcal/mol

---

N#CC(N)(F)CCF
→ F.N#CC(=N)CCF: energy change 13.4 ± 0.6 kcal/mol   barrier 48.7 ± 0.6 kcal/mol
→ N=C(F)CCF.[C-]#[NH+]: energy change 33.2 ± 0.6 kcal/mol   barrier 54.4 ± 0.6 kcal/mol
→ F.N#C/C(N)=C/CF: energy change 12.7 ± 0.6 kcal/mol   barrier 54.8 ± 0.6 kcal/mol
→ C=CC(N)(F)C#N.F: energy change 15.4 ± 0.6 kcal/mol   barrier 67.8 ± 0.6 kcal/mol
→ C=CF.N=C=C(N)F: energy change 62.9 ± 0.6 kcal/mol   barrier 81.7 ± 0.6 kcal/mol
→ CCF.N#CC(=N)F: energy change 23.1 ± 0.6 kcal/mol   barrier 113.3 ± 0.6 kcal/mol

---

C#CC(N)(C#N)CC
→ C=C.C=C=C(N)C#N: energy change 22.2 ± 0.6 kcal/mol   barrier 56.7 ± 0.6 kcal/mol
→ C#CC(N)=C=N.C=C: energy change 51.2 ± 0.6 kcal/mol   barrier 68.2 ± 0.6 kcal/mol
→ C=C1NC1(C#N)CC: energy change 1.2 ± 0.6 kcal/mol   barrier 90.4 ± 0.6 kcal/mol

---

C[C@@H](O)[C@]1(CBr)CO1
→ C[C@H]1O[C@]1(CO)CBr: energy change 0.1 ± 0.6 kcal/mol   barrier 54.8 ± 0.6 kcal/mol
→ CC(C=O)(CO)CBr: energy change -17.8 ± 0.6 kcal/mol   barrier 54.9 ± 0.6 kcal/mol
→ C[C@@H](O)[C@H](C=O)CBr: energy change -19.0 ± 0.6 kcal/mol   barrier 59.0 ± 2.1 kcal/mol
→ CC(O)/C(=C/Br)CO: energy change -5.9 ± 0.6 kcal/mol   barrier 61.3 ± 0.6 kcal/mol
→ CC(O)/C(=C\Br)CO: energy change -6.7 ± 0.6 kcal/mol   barrier 66.0 ± 0.6 kcal/mol
→ C/C(O)=C(/CO)CBr: energy change -15.3 ± 0.6 kcal/mol   barrier 67.6 ± 0.6 kcal/mol

---

C/N=C/CC1CC(=S)O1
→ C=CC/C=N/C.O=C=S: energy change -13.8 ± 0.6 kcal/mol   barrier 39.2 ± 0.7 kcal/mol
→ C/N=C/CC=O.C=C=S: energy change 26.4 ± 0.6 kcal/mol   barrier 54.4 ± 0.7 kcal/mol